Isomers by computed energy, kcal/mol (gas phase, no zero-point energy; best shapes found; machine-learned potential, ±0.6 kcal/mol)

| isomer | energy |
|---|---|
| CC[C@@H](CN)[C@H]1CS1 | 0.0 |
| CCC(/C=C/S)CN | 1.3 |
| CCC(CN)CC=S | 1.6 |
| CC[C@@H]1CN[C@@H]1CS | 9.0 |